Calculated reaction path (gas phase, electronic energies; ±0.4 kcal/mol)

CC1(C)C(=O)C1CCO → CC(C)=C(O)/C=C/CO

Start (Å)
C -0.67 1.19 -2.05
C 0.29 0.65 -1.02
C 0.73 1.65 0.03
C 1.22 -0.40 -1.44
O 2.27 -0.68 -1.96
C 0.09 -0.87 -0.64
C 0.29 -1.40 0.76
C -0.89 -1.05 1.67
O -0.79 -1.66 2.94
H -1.59 1.53 -1.57
H -0.93 0.43 -2.79
H -0.23 2.03 -2.59
H 1.40 1.20 0.76
H -0.14 2.04 0.56
H 1.25 2.48 -0.44
H -0.73 -1.32 -1.19
H 0.40 -2.48 0.73
H 1.21 -1.00 1.19
H -0.98 0.03 1.75
H -1.81 -1.43 1.23
H -0.03 -1.29 3.39

Saddle point (Å), 38.1 kcal/mol above the start
C -1.05 1.83 -1.62
C 0.23 1.51 -0.92
C 1.30 2.55 -0.93
C 0.51 0.27 -0.36
O 1.70 -0.07 0.04
C -0.51 -0.68 -0.03
C 0.06 -1.80 0.62
C -0.75 -2.65 1.56
O 0.07 -3.37 2.46
H -1.44 2.78 -1.27
H -1.80 1.06 -1.48
H -0.87 1.93 -2.69
H 2.06 2.32 -0.19
H 0.88 3.54 -0.77
H 1.80 2.56 -1.91
H -1.56 -0.45 -0.06
H 0.75 -2.38 -0.01
H 1.11 -1.09 0.89
H -1.47 -2.03 2.10
H -1.31 -3.42 1.01
H 0.65 -2.74 2.90

Product (Å), -15.5 kcal/mol from the start
C -1.03 1.94 -1.11
C 0.36 1.51 -0.78
C 1.44 2.47 -1.18
C 0.67 0.32 -0.22
O 2.00 -0.00 -0.06
C -0.30 -0.67 0.23
C 0.00 -1.93 0.58
C -1.02 -2.90 1.08
O -0.73 -3.35 2.40
H -1.27 2.88 -0.59
H -1.79 1.21 -0.85
H -1.12 2.14 -2.18
H 2.41 2.18 -0.79
H 1.20 3.48 -0.82
H 1.51 2.53 -2.27
H -1.33 -0.36 0.29
H 1.01 -2.31 0.51
H 2.07 -0.65 0.64
H -2.02 -2.46 1.02
H -1.02 -3.81 0.47
H -0.66 -2.57 2.95

Changing bonds at start, saddle and product (Å; atoms numbered as listed): C2-C6 1.59, 2.48, 2.49; C7-H18 1.09, 1.30, 2.44; O5-H18 3.33, 1.45, 0.96